Substituent effects on [R]CC(=O)C=C with formic acid (addition), calculated (gas phase, no zero-point energy; relative to separate molecules; lowest routes found)

R = trimethylsilyl: C=CC(=O)C[Si](C)(C)C.O=CO → C[Si](C)(C)CC(=O)CCOC=O

barrier, reaction energy (kcal/mol)
R = dihydroxyboryl, 34.4 ± 0.8, -14.7 ± 0.8
R = oxiranyl, 34.9 ± 0.4, -14.7 ± 0.4
R = trimethylsilyl, 30.9 ± 0.8, -16.0 ± 0.8
R = methoxymethyl, 35.4 ± 0.5, -14.8 ± 0.5
R = formyl, 29.2 ± 0.4, -14.0 ± 0.4
R = H, 30.8 ± 0.3, -14.8 ± 0.3
R = chloro, 34.9 ± 0.6, -15.2 ± 0.6
R = fluoro, 35.9 ± 0.6, -15.1 ± 0.6
R = 4-pyridyl, 29.4 ± 1.0, -14.7 ± 1.0